[1,5] hydrogen shift, calculated reaction energy (gas phase, electronic energies; closed-shell steps only; machine-learned potential, ±0.6 kcal/mol)

reaction energy in kcal/mol
- N/C(O)=N\c1cc[nH]c1 → N=C(O)/N=C1/C=CNC1: 14
- C#C/C=C(\N)CC → C=C=CC(=N)CC: 1
- Cc1c(C(C)F)c[nH]c1Br → CC1=C(C(C)F)CN=C1Br: 9
- Cc1c(C(C)F)c[nH]c1Br → CC1=C([C@H](C)F)C=N[C@H]1Br: 12
- CCC1=C(F)CNC=N1 → CCC1=NCNC=C1F: 7
- CN/C(C=N)=C(\C)[SiH2]Cl → C=C([SiH2]Cl)/C(=C\N)NC: 6